Computed reactant, transition state and product (gas phase, no zero-point energy; ±0.6 kcal/mol)

CC[C@@H]1O[C@@H]([C@H](C)Br)O1 → CC(Br)C=O.CCC=O (retro-[2+2] cycloaddition)

20
reactant, positions in Å
C 2.6 -1.5 -0.8
C 2.2 -0.1 -0.4
C 1.0 -0.0 0.4
O -0.2 -0.4 -0.3
C -0.7 0.9 -0.1
C -2.0 0.9 0.8
C -3.1 0.2 0.1
Br -2.4 2.7 1.2
O 0.5 1.3 0.6
H 2.8 -2.1 0.1
H 1.8 -2.0 -1.4
H 3.5 -1.5 -1.4
H 2.0 0.5 -1.3
H 3.0 0.4 0.1
H 1.1 -0.6 1.3
H -0.9 1.5 -1.0
H -1.7 0.4 1.7
H -3.4 0.7 -0.8
H -2.8 -0.8 -0.2
H -4.0 0.2 0.8

20
transition state, 41.0 kcal/mol above the reactant
C 2.6 -1.4 -0.5
C 2.4 0.1 -0.2
C 1.0 0.4 0.2
O -0.4 -0.3 -1.0
C -0.9 0.8 -0.5
C -1.9 0.7 0.7
C -3.1 -0.0 0.2
Br -2.3 2.5 1.3
O 0.5 1.5 -0.0
H 2.5 -2.0 0.5
H 1.9 -1.8 -1.2
H 3.6 -1.6 -0.8
H 2.6 0.7 -1.1
H 3.1 0.4 0.5
H 0.6 -0.3 0.9
H -1.2 1.6 -1.2
H -1.4 0.2 1.5
H -3.6 0.5 -0.6
H -2.9 -1.0 -0.1
H -3.9 -0.1 1.0

20
product, -5.3 kcal/mol relative to the reactant
C 1.9 -1.9 -0.9
C 2.2 -0.7 -0.0
C 1.2 -0.7 1.2
O -0.7 0.4 -1.5
C -0.7 1.4 -0.9
C -1.7 1.7 0.2
C -2.7 0.6 0.4
Br -2.6 3.4 -0.3
O 0.6 0.3 1.5
H 2.0 -2.9 -0.3
H 0.9 -1.9 -1.3
H 2.6 -2.0 -1.7
H 2.0 0.2 -0.6
H 3.2 -0.7 0.4
H 1.2 -1.6 1.7
H 0.0 2.2 -1.0
H -1.2 2.0 1.1
H -3.3 0.4 -0.5
H -2.2 -0.3 0.7
H -3.4 0.9 1.3

Changing bonds at start, saddle and product (Å; atoms numbered as listed): C3-O4 1.44, 2.01, 3.49; C5-O9 1.42, 1.70, 2.92